Calculated relative energies of isomers, kJ/mol (gas phase, electronic energies; best shapes found; ±3 kJ/mol)

isomer,energy
CC1(C)CC(CO)=NC=P1,0
CC1(C)C/C(=C\O)N=CP1,16
CC1(C)C/C(=C\O)N2CP21,49
C=C(C)C/C(=C\O)NC=P,109
CC1(C)CC2=N[C@@H](P1)[C@H]2O,203